Calculated reactions, lowest barriers found (electronic energies, gas phase; reactants and products apart; closed-shell steps only)

Start: CCSCN.O/C=C(/F)Cl

| product | barrier (kcal/mol) | reaction energy (kcal/mol) | kind |
|---|---|---|---|
| CCS.NCO/C=C(/F)Cl | 48.2 ± 0.7 | 5.6 ± 0.7 |  |


Start: CC(CF)CP.CNC(N)SN

| product | barrier (kcal/mol) | reaction energy (kcal/mol) | kind |
|---|---|---|---|
| C[C@H](CP)CN(C)[C@H](N)SN.F | 62.2 ± 0.9 | -5.5 ± 0.8 |  |


Start: CCC#CC(=O)OS

| product | barrier (kcal/mol) | reaction energy (kcal/mol) | kind |
|---|---|---|---|
| CCc1cc(=O)os1 | 52.2 ± 0.6 | -44.3 ± 0.6 |  |
| CCC(=C=C=O)OS | 55.0 ± 0.6 | 12.7 ± 0.6 | [1,3] shift of a group |
| OC(=C=C1CC1)OS | 81.1 ± 0.6 | 44.4 ± 0.6 |  |


Start: C[C@H]1C=NOO[C@@]1(N)Br

| product | barrier (kcal/mol) | reaction energy (kcal/mol) | kind |
|---|---|---|---|
| C[C@H](C(N)=O)[C@@H](Br)N=O | 9.9 ± 2.1 | -50.8 ± 0.6 |  |
| C/C=C/N=O.NC(=O)Br | 18.8 ± 2.1 | -34.6 ± 0.6 | retro-[4+2] cycloaddition |


Start: C=NC(C)(F)NS

| product | barrier (kcal/mol) | reaction energy (kcal/mol) | kind |
|---|---|---|---|
| C=N/C(C)=N/S.F | 38.1 ± 0.5 | 10.2 ± 0.5 | loss of hydrogen fluoride |
| C=N/C(C)=N\S.F | 44.5 ± 0.5 | 10.4 ± 0.5 | loss of hydrogen fluoride |
| CC1(F)NCSN1 | 48.9 ± 0.5 | -14.2 ± 0.5 |  |


Start: Br[C@H]1O[C@]12CO2.FC([SiH3])S

| product | barrier (kcal/mol) | reaction energy (kcal/mol) | kind |
|---|---|---|---|
| C[C@@]1(O[SiH2][C@@H](F)S)O[C@@H]1Br | 44.1 ± 0.7 | -81.4 ± 0.7 |  |
| F[C@@H](S)[SiH2]O[C@@]1(CBr)CO1 | 49.3 ± 0.7 | -80.2 ± 0.7 |  |


Start: FC(=S)C1=CN1.N=C(Cl)CF

| product | barrier (kcal/mol) | reaction energy (kcal/mol) | kind |
|---|---|---|---|
| FC/C(Cl)=[NH+]/C1N/C1=C(/F)[S-] | 9.5 ± 0.8 | -6.5 ± 0.9 | addition |
| N[C@](Cl)(CF)[C@@]1(C(F)=S)C=N1 | 11.0 ± 0.8 | -50.0 ± 0.8 | addition |
| N[C@](Cl)(CF)[C@H]1N=C1C(F)=S | 12.8 ± 0.8 | -51.5 ± 0.8 | addition |


Start: C/C=C1\COCC1C

| product | barrier (kcal/mol) | reaction energy (kcal/mol) | kind |
|---|---|---|---|
| C=C(CC)C(C)C=O | 72.7 ± 2.0 | -1.9 ± 0.3 |  |
| C=C(C)/C(=C/C)CO | 81.5 ± 0.3 | 7.1 ± 0.3 |  |
| CC[C@]12CO[C@H]1[C@H]2C | 83.9 ± 2.0 | 30.3 ± 0.3 |  |
| C/C=C(\C=O)C(C)C | 88.8 ± 2.0 | -5.0 ± 0.3 |  |


Start: CC1SNC1=O.NC1=CNN1

| product | barrier (kcal/mol) | reaction energy (kcal/mol) | kind |
|---|---|---|---|
| C[C@H]1SN[C@]1(O)[C@@H]1NN=C1N | 22.2 ± 0.8 | -19.3 ± 0.8 | addition |
| CC=S.N=C([O-])[NH+]1C=C(N)N1 | 44.9 ± 0.8 | 5.8 ± 0.8 |  |
| CCSN=C=O.NC1=CNN1 | 58.0 ± 0.8 | -5.3 ± 0.8 |  |


Start: C=C(C#[S+])[N-]C#N

| product | barrier (kcal/mol) | reaction energy (kcal/mol) | kind |
|---|---|---|---|
| N#CN1CC1=C=S | 29.9 ± 2.1 | 2.5 ± 2.1 | ring closure (ring of 3) |


Start: CSC1(F)CNPC1=C=O

| product | barrier (kcal/mol) | reaction energy (kcal/mol) | kind |
|---|---|---|---|
| CSC1(F)CNP=C1C=O | 42.4 ± 0.7 | -5.2 ± 0.7 | [1,3] hydrogen shift |
| C=[S+]C1(F)CNP/C1=C\[O-] | 52.4 ± 0.7 | 47.9 ± 0.7 | [1,5] hydrogen shift |
| C=S.O=CC1=C(F)CNP1 | 56.3 ± 0.7 | 31.6 ± 0.8 |  |
| O=C1CS[C@]2(F)CNP[C@@H]12 | 68.0 ± 0.7 | -10.8 ± 0.7 |  |
| CS.O=C=C1PNC=C1F | 69.2 ± 2.1 | 26.5 ± 0.7 | loss of methanethiol |
| CSC(F)(C=C=O)CN=P | 72.1 ± 0.8 | 28.9 ± 0.7 |  |
| CSC1(F)CNP2=C(O)C=21 | 85.9 ± 0.7 | 40.9 ± 0.7 |  |


Start: N=N/C(Cl)=C\N.O[SiH2]P

| product | barrier (kcal/mol) | reaction energy (kcal/mol) | kind |
|---|---|---|---|
| N=C/C(Cl)=N/N[SiH2]O.P | 13.7 ± 0.6 | -19.9 ± 0.6 |  |
| N=N[C@](Cl)(CN)[Si@H](O)P | 39.3 ± 0.6 | -26.1 ± 0.6 | addition |